Computed reactions, easiest found (gas phase, no zero-point energy; products apart; closed-shell steps only; machine-learned potential)

O=C=NCCO

| product | barrier (kJ/mol) | reaction energy (kJ/mol) |
|---|---|---|
| OC1=NCCO1 | 227 ± 2 | 4 ± 2 |
| C=CO.N#CO | 269 ± 2 | 161 ± 2 |
| O=C1NCCO1 | 278 ± 2 | -61 ± 2 |
| O=C(O)N1CC1 | 301 ± 2 | 37 ± 2 |
| C=CN=C=O.O | 304 ± 2 | 44 ± 2 |
| CC=O.N=C=O | 305 ± 2 | 19 ± 2 |
| C=NC=O.C=O | 308 ± 2 | 170 ± 2 |
| C=CO.N=C=O | 327 ± 2 | 58 ± 2 |
| N#COCCO | 369 ± 2 | 113 ± 2 |
| C=N.C=O.[C-]#[O+] | 371 ± 2 | 181 ± 2 |
| O=C=NCC=O.[H][H] | 394 ± 2 | 107 ± 2 |
| OCC1N=C1O | 429 ± 2 | 179 ± 2 |
| C=O.CN=C=O | 478 ± 2 | 86 ± 2 |

O=C=NCCF

| product | barrier (kJ/mol) | reaction energy (kJ/mol) |
|---|---|---|
| C=CN=C=O.F | 275 ± 2 | 44 ± 2 |
| C=CF.N#CO | 281 ± 2 | 175 ± 2 |
| C=CF.N=C=O | 341 ± 2 | 72 ± 2 |
| O=C/N=C/CF | 358 ± 2 | 80 ± 2 |
| N#COCCF | 378 ± 2 | 115 ± 2 |
| OC1=NC1CF | 427 ± 2 | 184 ± 2 |

NCCN=C=O

| product | barrier (kJ/mol) | reaction energy (kJ/mol) |
|---|---|---|
| OC1=NCCN1 | 205 ± 2 | -4 ± 2 |
| C=CN.N#CO | 262 ± 2 | 160 ± 2 |
| O=C1NCCN1 | 278 ± 2 | -72 ± 2 |
| C=CN=C=O.N | 285 ± 2 | 59 ± 2 |
| C=N.C=NC=O | 305 ± 2 | 186 ± 2 |
| C=CN.N=C=O | 312 ± 2 | 57 ± 2 |
| NC/C=N/C=O | 351 ± 2 | 74 ± 2 |
| C=N.CN=C=O | 454 ± 2 | 102 ± 2 |

CC(C)CN=C=O

| product | barrier (kJ/mol) | reaction energy (kJ/mol) |
|---|---|---|
| C=C(C)C.N#CO | 259 ± 2 | 169 ± 2 |
| C=C(C)C.N=C=O | 305 ± 2 | 66 ± 2 |
| C=CC.C=NC=O | 312 ± 2 | 196 ± 2 |
| CC(C)(C)N=C=O | 330 ± 2 | -17 ± 2 |
| CC1CN=C(O)C1 | 341 ± 2 | 4 ± 2 |
| CC(C)COC#N | 347 ± 2 | 105 ± 2 |
| CC1CNC(=O)C1 | 377 ± 2 | -46 ± 2 |

O=C=NCCCl

| product | barrier (kJ/mol) | reaction energy (kJ/mol) |
|---|---|---|
| C=CN=C=O.Cl | 274 ± 2 | 69 ± 2 |
| C=CCl.N#CO | 276 ± 2 | 181 ± 2 |
| C/C=N\C(=O)Cl | 293 ± 2 | 32 ± 2 |
| O=C(Cl)N1CC1 | 320 ± 2 | 98 ± 2 |
| C=CCl.N=C=O | 334 ± 2 | 78 ± 2 |
| O=C/N=C/CCl | 363 ± 2 | 76 ± 2 |
| N#COCCCl | 382 ± 2 | 114 ± 2 |

COCN=C=O

| product | barrier (kJ/mol) | reaction energy (kJ/mol) |
|---|---|---|
| C=NC(=O)OC | 209 ± 2 | 2 ± 2 |
| COCOC#N | 250 ± 2 | 96 ± 2 |
| C=NC=O.C=O | 250 ± 2 | 135 ± 2 |
| CO/C=N/C=O | 271 ± 2 | 15 ± 2 |
| OC1=NCOC1 | 347 ± 2 | -6 ± 2 |
| C=O.COC#N | 391 ± 2 | 162 ± 2 |
| CN1COC1=O | 409 ± 2 | -8 ± 2 |

O=C=NCS

| product | barrier (kJ/mol) | reaction energy (kJ/mol) |
|---|---|---|
| C=NC(=O)S | 204 ± 2 | 42 ± 1 |
| C=S.N#CO | 217 ± 1 | 180 ± 2 |
| C=S.N=C=O | 225 ± 2 | 77 ± 1 |
| O=C/N=C/S | 317 ± 2 | 51 ± 1 |

O=C=NCc1ccccc1

| product | barrier (kJ/mol) | reaction energy (kJ/mol) |
|---|---|---|
| C=C1C=CC=CC1OC#N | 246 ± 3 | 224 ± 3 |
| O=C1N=C[C@H]2C=CC=C[C@@H]12 | 341 ± 3 | 107 ± 3 |
| O[C]/N=C\c1ccccc1 | 383 ± 3 | 199 ± 3 |
| O=C=N/C=C1/C=CC=CC1 | 427 ± 3 | 105 ± 3 |

COCCN=C=O

| product | barrier (kJ/mol) | reaction energy (kJ/mol) |
|---|---|---|
| C=COC.N#CO | 270 ± 2 | 162 ± 2 |
| COC(=O)N1CC1 | 297 ± 2 | 42 ± 2 |
| COC1CN1C=O | 321 ± 2 | 112 ± 2 |
| COC1=NCCO1 | 324 ± 2 | 7 ± 2 |
| C=COC.N=C=O | 325 ± 2 | 59 ± 2 |
| COC/C=N/C=O | 366 ± 2 | 79 ± 2 |
| CN1CCOC1=O | 368 ± 2 | -87 ± 2 |
| O=C1COCCN1 | 396 ± 2 | -49 ± 2 |
| COC1CN=C1O | 419 ± 2 | 108 ± 2 |

CSCN=C=O

| product | barrier (kJ/mol) | reaction energy (kJ/mol) |
|---|---|---|
| C=NC(=O)SC | 194 ± 2 | 37 ± 2 |
| CSCOC#N | 251 ± 2 | 107 ± 2 |
| C=NC=O.C=S | 259 ± 2 | 193 ± 2 |
| CS/C=N/C=O | 300 ± 2 | 41 ± 2 |
| OC1=NCSC1 | 334 ± 2 | -13 ± 2 |
| O=C1CSCN1 | 353 ± 2 | -45 ± 2 |
| C=S.COC#N | 392 ± 2 | 221 ± 2 |

O=C=NCF

| product | barrier (kJ/mol) | reaction energy (kJ/mol) |
|---|---|---|
| C=NC(=O)F | 219 ± 1 | 27 ± 1 |
| O=C/N=C/F | 324 ± 1 | 58 ± 1 |
| N#COCF | 374 ± 2 | 107 ± 2 |
| OC1=NC1F | 437 ± 2 | 169 ± 1 |

O=C=NCC1CC1

| product | barrier (kJ/mol) | reaction energy (kJ/mol) |
|---|---|---|
| C=C1CC1.N#CO | 293 ± 2 | 223 ± 2 |
| CC/C=C/N=C=O | 313 ± 9 | -36 ± 2 |
| OC1=NC[C@H]2C[C@@H]12 | 337 ± 2 | 0 ± 2 |
| C=C1CC1.N=C=O | 352 ± 2 | 120 ± 2 |
| O=C1NC[C@H]2C[C@@H]12 | 365 ± 2 | -51 ± 2 |